Computed activation energies (gas phase, electronic energies; closed-shell steps only; machine-learned potential, ±0.6 kcal/mol)

CC1(CC[NH2:1])C[C:2](=N)[CH2:3]1 → CC1([CH3:3])CC[NH:1][C:2](=N)C1 (rearrangement): broken N1–H4, C2–C3; formed N1–C2, C3–H4; barrier 56 kcal/mol

C[C:1]1(CCN)[CH2:2][C:3](=N)[CH2:4]1 → C[C:1](CCN)=[CH2:4].N=[C:3]=[CH2:2] (retro-[2+2] cycloaddition): broken C1–C2, C3–C4; barrier 56 kcal/mol

CC1([CH2:1][CH2:2][NH2:3])CC(=N)C1 → CC1([CH:1]=[CH2:2])CC(=N)C1.[NH3:3] (loss of ammonia): broken C1–H4, C2–N3; formed N3–H4; barrier 71 kcal/mol

CC1(CCN)CC(=[NH:1])[CH2:2]1 → CC1(CCN)CC([NH2:1])=[CH:2]1 ([1,3] hydrogen shift): broken C2–H3; formed N1–H3; barrier 82 kcal/mol

CC1(CCN)C[C:2](=[NH:3])[CH2:1]1 → CC(CCN)(C[C:2]#[N:3])[CH3:1] (rearrangement): broken C1–C2, N3–H4; formed C1–H4; barrier 84 kcal/mol